Calculated reaction energies (electronic energies, gas phase; closed-shell steps only; machine-learned potential)

CC1=C2[CH2:1][CH:2]12 → CC1=[CH:2]C1=[CH2:1] (ring opening): broken C1–C2; ΔE = -86 ± 1 kJ/mol

CC1=[C:1]2[CH2:2][CH:3]12 → CC1=[CH:1][CH:2]=[CH:3]1 (rearrangement): broken C1–C3, C2–H4; formed C1–H4; ΔE = -41 ± 1 kJ/mol

C1C2C([CH3:1])=[C:2]12 → C1[C@@H]2C(=[CH2:1])[C@H:2]12 ([1,3] hydrogen shift): broken C1–H3; formed C2–H3; ΔE = -82 ± 1 kJ/mol


CC(C)/C(=C\N)[CH2:1]C=[NH:2] → CC(C)C(=C\N)/[CH:1]=C/[NH2:2] ([1,3] hydrogen shift): broken C1–H3; formed N2–H3; ΔE = +2 ± 3 kJ/mol

CC(C)/[C:1](=C\[NH2:2])CC=N → CC(C)[CH:1](C=[NH:2])CC=N ([1,3] hydrogen shift): broken N2–H3; formed C1–H3; ΔE = -3 ± 3 kJ/mol

CC(C)/C(=[CH:1]\N)[CH2:2]C=N → CC(C)/C([CH2:1]N)=[CH:2]\C=N ([1,3] hydrogen shift): broken C2–H3; formed C1–H3; ΔE = +13 ± 3 kJ/mol